[1,3] hydrogen shift: 6 computed examples (gas phase, electronic energies; closed-shell steps only; ±0.03 eV)

barrier, reaction energy in eV
CC(CC1(O)[BH2-][OH+]1)=C(O)O>>C[C@@H](C[C@]1(O)[BH2-][OH+]1)C(=O)O  2.39  -0.93
O=C(F)/C=C(\O)CO>>OCC(O)=C=C(O)F  4.02  2.17
CNC1=C=NNCS1>>C/N=C1/C=NNCS1  1.13  -1.74
CP1CC(=O)CC1/C=C/S>>CP1CC(=O)CC1CC=S  2.57  -0.06
CC[C@@]1(NC)S[C@@H]1CC(C)=O>>C=C(O)C[C@H]1S[C@@]1(CC)NC  3.08  0.53
F/C(Cl)=C(/S)Cl>>FC(Cl)C(=S)Cl  2.52  -0.31